Computed reactions and barriers (electronic energies, gas phase; relative to separate molecules; products apart, ions in contact; closed-shell steps only)

reactant: C[O:1][CH2:2]OCCF.N[OH:3]
product: C[OH:1].N[O:3][CH2:2]OCCF
bonds: broken O1-C2, O3-H4; formed O1-H4, C2-O3
barrier: 72 ± 1 kcal/mol
reaction energy: 1 ± 1 kcal/mol

reactant: COCOC[CH2:1][Cl:2].O[NH2:3]
product: COCOC[CH2:1][NH2+:3]O.[Cl-:2]
bonds: broken C1-Cl2; formed C1-N3
barrier: 61 ± 1 kcal/mol
reaction energy: -14 ± 1 kcal/mol

reactant: ClCCOC[O:1][CH3:2].N[OH:3]
product: ClCCOC[OH:1].N[O:3][CH3:2]
bonds: broken O1-C2, O3-H4; formed O1-H4, C2-O3
barrier: 75 ± 1 kcal/mol
reaction energy: 0 ± 1 kcal/mol

reactant: COCOC[CH:1]=[O:2].O[NH2:3]
product: COCOC[CH:1]([OH:2])[NH:3]O
bonds: broken N3-H4; formed C1-N3, O2-H4
barrier: 28 ± 1 kcal/mol
reaction energy: -16 ± 1 kcal/mol

reactant: COCOC[CH:1]=[O:2].N[OH:3]
product: COCOC[CH:1]([OH:2])[O:3]N
bonds: broken O3-H4; formed C1-O3, O2-H4
barrier: 36 ± 1 kcal/mol
reaction energy: -16 ± 1 kcal/mol

reactant: CO[CH2:1][O:2]CC=O.N[OH:3]
product: CO[CH2:1][O:3]N.O=CC[OH:2]
bonds: broken C1-O2, O3-H4; formed C1-O3, O2-H4
barrier: 58 ± 1 kcal/mol
reaction energy: -1 ± 1 kcal/mol

reactant: CCCOCOC.c1nc[nH:2][cH:1]1
product: C1=NC=[N:2][CH2:1]1.CCCOCOC
bonds: broken N2-H3; formed C1-H3
barrier: 41 ± 1 kcal/mol
reaction energy: 16 ± 1 kcal/mol

reactant: COCOCC([CH3:1])=[O:2].c1c[n:3][cH:4][nH]1
product: COCOCC(=[CH2:1])[O:2][CH:4]1NC=C[NH:3]1
bonds: broken C1-H5; formed O2-C4, H5-N3
barrier: 36 ± 1 kcal/mol
reaction energy: 25 ± 1 kcal/mol

reactant: CC(=O)COCO[CH3:1].c1n[cH:3][cH:2][nH]1
product: CC(=O)COCO[CH2:1][CH:2]1NC=N[CH2:3]1
bonds: broken C1-H4; formed C1-C2, H4-C3
barrier: 78 ± 2 kcal/mol
reaction energy: -2 ± 1 kcal/mol

reactant: COCOC[SiH3:1].c1n[cH:3][nH][cH:2]1
product: COCOC[SiH2:1][CH:3]1N=C[CH2:2]N1
bonds: broken Si1-H4; formed Si1-C3, H4-C2
barrier: 43 ± 1 kcal/mol
reaction energy: 3 ± 1 kcal/mol

reactant: COCOC[SiH3:1].c1n[cH:3][nH][cH:2]1
product: COCOC[SiH2:1][CH:2]1C=N[CH2:3]N1
bonds: broken Si1-H4; formed Si1-C2, H4-C3
barrier: 46 ± 1 kcal/mol
reaction energy: 2 ± 1 kcal/mol

reactant: COCO[CH2:1][SiH3].c1n[cH:3][nH][cH:2]1
product: COCO[C@@H:1]([SiH3])[C@H:2]1C=N[CH2:3]N1
bonds: broken C1-H4; formed C1-C2, H4-C3
barrier: 66 ± 1 kcal/mol
reaction energy: 6 ± 1 kcal/mol

reactant: [SiH3]COCO[CH3:1].c1n[cH:3][nH][cH:2]1
product: [SiH3]COCO[CH2:1][CH:2]1C=N[CH2:3]N1
bonds: broken C1-H4; formed C1-C2, H4-C3
barrier: 80 ± 1 kcal/mol
reaction energy: 7 ± 1 kcal/mol

reactant: COCOCC(=[O:1])[OH:2].c1n[cH:3]c[nH:4]1
product: C1=N[CH2:3]C=[N:4]1.COCOCC([OH:1])=[O:2]
bonds: broken O2-H5, N4-H6; formed O1-H6, H5-C3
barrier: 39 ± 1 kcal/mol
reaction energy: 16 ± 1 kcal/mol

reactant: COCOC[C:1](=O)[OH:2].c1c[nH:3]cn1
product: COCOC[C:1](=O)[n:3]1ccnc1.[OH2:2]
bonds: broken C1-O2, N3-H4; formed C1-N3, O2-H4
barrier: 56 ± 1 kcal/mol
reaction energy: 4 ± 1 kcal/mol

reactant: CC(C=[CH2:3])=[CH2:2].FC(F)(F)COCO[CH3:1]
product: CC(=C[CH2:3][CH2:1]OCOCC(F)(F)F)[CH3:2]
bonds: broken C1-H4; formed C1-C3, H4-C2
barrier: 58 ± 2 kcal/mol
reaction energy: -23 ± 1 kcal/mol

reactant: CC(C=[CH2:3])=[CH2:2].COCO[CH2:1]C(F)(F)F
product: COCO[CH:1](C(F)(F)F)[CH2:2]/C(C)=C\[CH3:3]
bonds: broken C1-H4; formed C1-C2, H4-C3
barrier: 58 ± 2 kcal/mol
reaction energy: -21 ± 1 kcal/mol